Calculated barriers for different R in [R]C=C with 1-methoxybutadiene ([4+2] cycloaddition) (gas phase, no zero-point energy; relative to separate molecules; lowest routes found; machine-learned potential, ±0.6 kcal/mol)

R = trifluoromethyl: C=C/C=C/OC.C=CC(F)(F)F → CO[C@H]1C=CCC[C@@H]1C(F)(F)F

| R | barrier (kcal/mol) | reaction energy (kcal/mol) |
|---|---|---|
| ethynyl | 20 | -38 |
| mercapto | 22 | -40 |
| trifluoromethyl | 23 | -41 |
| methylsulfinyl | 23 | -41 |
| H | 26 | -42 |